Computed barriers for different R in [R]C=CC with formic acid (addition) (gas phase, no zero-point energy; relative to separate molecules; lowest routes found)

R = fluoromethyl: C/C=C/CF.O=CO → CCC(CF)OC=O

barrier, reaction energy (eV)
R = methylthio, 1.32 ± 0.02, -0.60 ± 0.02
R = isopropyl, 1.47 ± 0.02, -0.70 ± 0.02
R = aminomethyl, 1.51 ± 0.03, -0.72 ± 0.02
R = 2-oxopropyl, 1.53 ± 0.02, -0.74 ± 0.02
R = fluoromethyl, 1.63 ± 0.03, -0.68 ± 0.02
R = H, 1.69 ± 0.01, -0.68 ± 0.01
R = methoxycarbonyl, 1.87 ± 0.02, -0.51 ± 0.02